Computed reactions and their energies (gas phase, electronic energies; reactants and products apart; closed-shell steps only)

reactant: CC1(C=O)CC=COO1
product: C=CC=O.CC(=O)C=O
reaction energy: -1.66 ± 0.02 eV


reactant: CCOC(C)(CN)NCOC
product: C=C.COCNC(C)(O)CN
reaction energy: 0.73 ± 0.03 eV

reactant: CCOC(C)(CN)NCOC
product: CCO/C(C)=C/N.COCN
reaction energy: 0.71 ± 0.03 eV


reactant: CC(C)B(O)OCO
product: C=O.CC(C)B(O)O
reaction energy: 0.66 ± 0.02 eV

reactant: CC(C)B(O)OCO
product: C=CC.OBOCO
reaction energy: 1.35 ± 0.02 eV

reactant: CC(C)B(O)OCO
product: CC(C)B(O)OC=O.[H][H]
reaction energy: 0.53 ± 0.02 eV


reactant: CN(C)C1=CC(CCl)C1
product: C=C(/C=C/CCl)N(C)C
reaction energy: -0.13 ± 0.03 eV

reactant: CN(C)C1=CC(CCl)C1
product: C=C(/C=C\CCl)N(C)C
reaction energy: -0.10 ± 0.03 eV


reactant: CC1(C)CCCOC1(C)S
product: CC(=S)C(C)(C)CCCO
reaction energy: 0.55 ± 0.03 eV

reactant: CC1(C)CCCOC1(C)S
product: C=C1OCCCC1(C)C.S
reaction energy: 0.92 ± 0.03 eV

reactant: CC1(C)CCCOC1(C)S
product: C=C(S)C(C)(C)CCCO
reaction energy: 0.76 ± 0.03 eV

reactant: CC1(C)CCCOC1(C)S
product: CC(=O)C(C)(C)CCCS
reaction energy: -0.04 ± 0.03 eV

reactant: CC1(C)CCCOC1(C)S
product: CC(=S)OCCCC(C)C
reaction energy: 0.50 ± 0.03 eV

reactant: CC1(C)CCCOC1(C)S
product: C=CCC(C)(C)C(C)(O)S
reaction energy: 0.56 ± 0.03 eV

reactant: CC1(C)CCCOC1(C)S
product: C.CC1(C)CCCOC1=S
reaction energy: 0.53 ± 0.03 eV


reactant: CCC(=N)NN.CCCC=O
product: CCCC(O)N(N)C(=N)CC
reaction energy: -0.54 ± 0.03 eV